[1,4] hydrogen shift, calculated (gas phase, no zero-point energy; closed-shell steps only; from a machine-learned potential, ±2 kJ/mol)

(barrier, reaction energy; kJ/mol)
C=C(C)C(=C=NCC=O)C#N | C=C(C)C(C#N)C#[N+]/C=C\[O-] | 277 | 81
CO/C(C)=C/N(O)C(C)C | COC(C)/C=[N+](\[O-])C(C)C | 153 | -18
C=C1N[SiH2]COC1=O | CC1=C([O-])OC[SiH]=[NH+]1 | 264 | 114
NNC1=C(Cl)CCC1 | N=[NH+][C-]1CCCC1Cl | 317 | 49
N=C1CN1CCN | NC[CH-][N+]1=C(N)C1 | 245 | 157
CC(C)=C1CC[SiH](C)O1 | CC(C)C1=[O+][Si-](C)CC1 | 286 | 185
ON1CCC(S)=C1Cl | [O-][N+]1=C(Cl)C(S)CC1 | 288 | -10
C=NC1CNC(OC)=N1 | C=[NH+]C1CN=C(OC)[N-]1 | 213 | 178
CCCC(=C=O)PC | CCC/C([C]O)=P\C | 287 | 219
CCN(C)C=C=O | C=[N+](/C=C/[O-])CC | 136 | 34